Easiest reactions found, calculated (gas phase, electronic energies; reactants and products apart; closed-shell steps only)

Reactions of CCC(O)(C=S)CN

| product | barrier (kcal/mol) | reaction energy (kcal/mol) |
|---|---|---|
| C=N.CC/C(O)=C/S | 26.9 ± 0.6 | 19.3 ± 0.6 |
| CC[C@@]1(CN)O[C@H]1S | 51.8 ± 0.6 | 14.8 ± 0.6 |
| CC/C(C=S)=C\N.O | 73.0 ± 0.6 | 0.9 ± 0.6 |
| CCC(=C=S)CN.O | 75.8 ± 0.6 | 17.8 ± 0.6 |
| CCC(=O)C=S.CN | 100.4 ± 0.6 | 17.3 ± 0.6 |

Reactions of O=C=CCC(O)[SiH2]S

| product | barrier (kcal/mol) | reaction energy (kcal/mol) |
|---|---|---|
| O=C1CCC(O)[SiH2]S1 | 29.1 ± 0.6 | -22.6 ± 0.6 |
| OC1=CCC([SiH2]S)O1 | 44.4 ± 0.6 | -7.9 ± 0.6 |
| O=C1CCC([SiH2]S)O1 | 48.2 ± 0.6 | -32.9 ± 0.6 |
| O=C[C@@H]1C[C@@H](O)[Si@H]1S | 54.9 ± 0.6 | -9.6 ± 0.6 |
| C=CC=O.O=C[SiH2]S | 58.1 ± 0.6 | 20.5 ± 0.6 |

Reactions of CNC(C=O)SP(C)N

| product | barrier (kcal/mol) | reaction energy (kcal/mol) |
|---|---|---|
| CN[C@@H]1SP(C)N[C@@H]1O | 36.3 ± 0.7 | -6.4 ± 0.7 |
| CNC(S)C=O.CP=N | 60.0 ± 2.1 | 43.6 ± 0.6 |
| CNC(C)C=O.NP=S | 63.8 ± 0.6 | 3.7 ± 0.6 |

Reactions of C[C@@H]1O[C@@H](C)[C@H](N)O1

| product | barrier (kcal/mol) | reaction energy (kcal/mol) |
|---|---|---|
| C[C@@H](O)O[C@@H](C)C=N | 51.0 ± 0.6 | 11.0 ± 0.6 |
| CCOC(C)OC=N | 99.5 ± 0.6 | 10.2 ± 0.6 |

Reactions of CC/N=C\C(N)[SiH3]

| product | barrier (kcal/mol) | reaction energy (kcal/mol) |
|---|---|---|
| CCN([SiH3])/C=C\N | 42.0 ± 0.5 | -16.0 ± 0.5 |
| CCNC([SiH2-])C=[NH2+] | 65.5 ± 0.5 | 22.0 ± 0.5 |
| CCN[C@@H]1N[C@H]1[SiH3] | 70.5 ± 0.5 | 11.3 ± 0.5 |
| C/C=N/C=C/[SiH3].N | 73.8 ± 0.5 | 3.4 ± 0.5 |
| C.C=N/C=C(/N)[SiH3] | 74.3 ± 0.5 | 9.1 ± 0.5 |
| C[C@@H]1N=C[C@@H](N)[SiH2]1.[H][H] | 79.1 ± 0.5 | 12.8 ± 0.5 |

Reactions of CO/C(CN)=C(\N)N(C)O

| product | barrier (kcal/mol) | reaction energy (kcal/mol) |
|---|---|---|
| C/N=C(N)/C(=C/N)OC.O | 38.5 ± 2.1 | -39.0 ± 0.7 |

Reactions of C=C(C)OC#N.C=C(S)B(C)O

| product | barrier (kcal/mol) | reaction energy (kcal/mol) |
|---|---|---|
| CB(O)C(=S)CCC(C)OC#N | 27.6 ± 0.9 | -24.3 ± 0.8 |
| C=C(C)OC(=N)SC(=C)B(C)O | 42.3 ± 0.8 | -21.4 ± 0.9 |
| C=C(S)B(C)OC(C)(C)OC#N | 49.9 ± 0.9 | -18.0 ± 0.8 |
| C=C(SCC(C)OC#N)B(C)O | 50.6 ± 2.2 | -21.1 ± 0.9 |

Reactions of CN(O)C=O.N#CC(=S)CF

| product | barrier (kcal/mol) | reaction energy (kcal/mol) |
|---|---|---|
| C#N.CN(C=O)OC(=S)CF | 64.4 ± 0.8 | 0.0 ± 0.8 |